Addition, calculated (electronic energies, gas phase; relative to separate molecules; closed-shell steps only; machine-learned potential, ±3 kJ/mol)

(barrier, reaction energy; kJ/mol)
N=C1C=CC1Br.NC1=C(S)C1 → N=C1C[C@@H]([C@@]2(N)CC2=S)[C@@H]1Br: 84, -171
N=C(CF)N=O.NCOCl → NC(CF)(N=O)NCOCl: 200, -84
CC1=NCC1.Cc1ncoc1Cl → CC1=CCN1[C@@]1(Cl)OC=N[C@@H]1C: 203, -26
C=C=CC1CN1.NS/C(N)=C/O → C=C=C[C@@H]1CN1[C@H](O)[C@@H](N)SN: 260, -69
CC(=O)N1ON=C1O.NN1OOOC(=O)O1 → C=C(OC1(O)OOON(N)O1)N1ON=C1O: 163, 72
C/C=C/C#CCl.CC(C)=NC=S → C=C(C)N(C=S)C(C#CCl)CC: 171, -74
CC#CC1CO1.CC(=N)/N=C/O → C=C=C([C@@H]1CO1)[C@](C)(N)/N=C/O: 147, -52
C=C(S)[SiH2]C.CON=C=N → CON(C#N)C(C)(S)[SiH2]C: 85, -114
O=C(F)NO.ON/C=C\F → ONC(O)(F)N(O)/C=C\F: 158, -11
ClC1C[SiH2]C1.N#CC1C[SiH2]1 → Cl[C@H]1C[Si@H](/N=C/[C@@H]2C[SiH2]2)C1: 184, -102